Isomers, calculated energies in kJ/mol (electronic energies, gas phase; best shapes found)

NC(=O)C1CCO1 < N=C(O)/C=C\CO < C=CC(N)(O)C=O < N=C(O)C1CCO1 < N[C@]1(O)[C@@H]2CO[C@@H]21
0, 21 ± 2, 33 ± 2, 52 ± 2, 183 ± 2

---

C=c1nc(O)s/c1=C\[SiH3] < C=C(N=C=O)C(=S)C[SiH3] < C=C(N=C=O)/C(S)=C/[SiH3] < O=C=NC1=C(S)C([SiH3])C1 < CC1(N=C=O)S/C1=C\[SiH3] < C/C(N=C=O)=C(/S)C=[SiH2] < C=C1N=C([O-])C([SiH3])C1=[SH+]
0, 1 ± 3, 26 ± 3, 48 ± 3, 49 ± 3, 81 ± 3, 140 ± 9

---

O=C1CN[C@@H]2C[C@H]12 < OC1=CN[C@@H]2C[C@H]12 < OC1=CCC=[NH+][CH-]1 < O=C=CNC1CC1
0, 52 ± 2, 74 ± 2, 114 ± 2

---

CS(=O)(=O)CC(=O)O < CS(=O)(=O)C(O)C=O < CS(=O)(=O)[C@@H]1O[C@H]1O < CS(=O)(O)=COC=O < C=S(=O)(O)C1OC1O < CS(=O)(O)=C1OC1O
0, 103 ± 2, 181 ± 2, 269 ± 2, 370 ± 2, 423 ± 2

---

CSC(C=O)C(C)C < CSC(O)C=C(C)C < CS[C@@H]1O[C@H]1C(C)C
0, 37 ± 2, 85 ± 2

---

[C-]#[N+][C@H](Cl)[C@H](CC)NCS < CC[C@@]1(NCS)C=N[C@@H]1Cl < CC[C@@]1([NH2+]C[S-])C=N[C@@H]1Cl
0, 14 ± 3, 100 ± 3

---

C/C=C1\CC(=O)S1 < CC1C(=O)C=C1S < CC1C(=O)CC1=S < CC1=C(O)CC1=S < CC1C(=S)C=C1O
0, 54 ± 2, 60 ± 2, 66 ± 2, 76 ± 2

---

COC=C=NC1=NNS1 < COC#C/N=C1\NNS1 < COC#C/N=C(/[S-])[NH+]=N
0, 59 ± 3, 77 ± 3

---

CO/C(=N/O)C1CC1 < CCC1ON=C1OC < CC/C=C(/N=O)OC
0, 21 ± 2, 56 ± 2

---

O=C(COC(F)(F)F)Oc1ccccc1 < O=CC(Oc1ccccc1)OC(F)(F)F < FC(F)(F)O[C@@H]1O[C@H]1Oc1ccccc1 < FC(F)(F)O[C@]12O[C@H]1OC1=CCC=C[C@H]12
0, 78 ± 4, 138 ± 4, 209 ± 4